Isomers by computed energy, kcal/mol (electronic energies, gas phase; best shapes found; from a machine-learned potential, ±0.6 kcal/mol)

| isomer | energy |
|---|---|
| C=CC(C)C=C=CN | 0.0 |
| C=C=CC(C=C)CN | 2.8 |
| C#C[C@H]1[C@H](C)[C@@H]1CN | 7.4 |

| isomer | energy |
|---|---|
| CCC(=O)OCC(=[NH2+])O | 0.0 |
| CCC(=O)OC/[NH+]=C\O | 0.5 |
| CC/C(O)=[O+]/CC(=N)O | 21.9 |
| CC[C@]12[NH2+][C@](O)(CO1)O2 | 41.2 |

| isomer | energy |
|---|---|
| CNC(S)C(C)=O | 0.0 |
| CC(=O)C(C)NS | 3.7 |
| C/C(O)=C(\C)NS | 12.7 |
| C[C@H]1NS[C@@]1(C)O | 13.9 |
| C=C(O)C(C)NS | 14.9 |
| C[C@H]1N(S)[C@@]1(C)O | 24.3 |

| isomer | energy |
|---|---|
| Fc1ccc(/C=C/CCC=S)cc1 | 0.0 |
| C=CSC(C=C)c1ccc(F)cc1 | 5.7 |
| C=C/C=C1/C=CC(F)=CC1CC=S | 27.4 |